Loss of ammonia, calculated reaction energy and barrier (electronic energies, gas phase; products apart; closed-shell steps only; from a machine-learned potential, ±0.7 kcal/mol)

reaction energy, barrier in kcal/mol
- C=NCN(N)CON → C=N/C=N\CON.N: -12.7, 63.2
- CC1(N)CC(=O)CN1 → CC1=CC(=O)CN1.N: +5.1, 59.8
- C=C(CC)CC(CN)CC=N → C=C(CC)CC(=C)CC=N.N: +12.9, 74.3
- C=NC(N)(N)[C@@H]1C[C@@H](C)C1 → C=NC(=N)[C@@H]1C[C@@H](C)C1.N: +10.6, 52.9
- C=C[C@]1(N)CCC[C@@H]1C → C=CC1=C(C)CCC1.N: +6.4, 72.8
- CC(C)(CO)/C(N)=C/C=O → CC(C)(C#CC=O)CO.N: +44.6, 118.5
- NCCCC(=S)CO → C=CCC(=S)CO.N: +17.1, 72.8
- CCC(N)C1=CNC[SiH2]C1 → C/C=C/C1=CNC[SiH2]C1.N: +9.0, 74.6
- CC[C@H]([SiH3])[C@@H](C)N → C=CC([SiH3])CC.N: +15.1, 71.5
- C=C(F)[C@H](C=O)O[C@@](C)(N)O → C=C(F)C(C=O)OC(C)=O.N: -2.5, 34.1